Computed reactions, easiest found (electronic energies, gas phase; relative to separate molecules; from a machine-learned potential, ±0.03 eV)

Start: CNC.CS(=O)(=O)[SiH2]Cl
→ CN(C)S(C)(=O)(O)[SiH2]Cl: barrier 2.29 eV, energy change 2.12 eV